Calculated reaction energies (gas phase, electronic energies; reactants and products apart; closed-shell steps only; ±0.02 eV)

reaction, reaction energy (eV)
C=C1CC(=N)NC1C >> C=C1CC(N)=NC1C  -0.10
C=C1CC(=N)NC1C >> C/C=C1\CNC(=N)C1  0.06
C=C1CC(=N)NC1C >> C=C(CC#N)C(C)N  0.34
C=C1CC(=N)NC1C >> C=C1C=C([NH-])[NH2+]C1C  1.51
C=C1CC(=N)NC1C >> C[C@H]1N2C(=N)C[C@@]12C  1.52
C=C1CC(=N)NC1C >> C=C(C)C(C)N=C=N  0.73
CCC1C=C(Cl)CC1=S >> C=C.SC1=CC=C(Cl)C1  1.23
CCC1C=C(Cl)CC1=S >> CCC1C=C(Cl)C=C1S  0.03
CCC1C=C(Cl)CC1=S >> C=C.S=C1C=CC(Cl)C1  1.00
CCO.N#CCC=N >> CCOC(=N)CC=N  -0.60
C=C=C1N=C(OC)[C@H](F)[C@H]1C >> C=CC1=NC(OC)=C(F)C1C  -0.19
C=C=C1N=C(OC)[C@H](F)[C@H]1C >> C=C1/C(=N/C(=C/F)OC)C1C  2.01
C=C=C1N=C(OC)[C@H](F)[C@H]1C >> C=CC1=C(C)C(F)C(OC)=N1  -0.60
C=C=C1N=C(OC)[C@H](F)[C@H]1C >> C#CC1=N[C@H](OC)[C@H](F)[C@H]1C  0.54
C=CCC=N.P >> C=CCC(N)P  -0.82
C=CCC=N.P >> C[C@H]1C[C@H]1NP  -0.77
C=CCC=N.P >> CC(P)CC=N  -1.11
C=CCC=N.P >> N=CCCCP  -1.11
C=CCC=N.P >> C=CCCNP  -0.92
CNSC1CCN1 >> C1=NCC1.CNS  0.99
CNSC1CCN1 >> C=C.CNSC=N  0.37
CNSC1CCN1 >> C1=CNC1.CNS  1.37
CNSC1CCN1 >> C.N=[S+][C-]1CCN1  1.27